Easiest reactions found, calculated (gas phase, electronic energies; reactants and products apart)

Start: N#CN(S)C#N.O=NC1(Cl)CC1

| product | reaction energy (kcal/mol) | barrier (kcal/mol) | kind |
|---|---|---|---|
| N#CN(C#N)S[NH+]([O-])C1(Cl)CC1 | -6 ± 1 | 12 ± 2 | addition |
| ClC1CC1.N#CN(C#N)SN=O | -4 ± 1 | 41 ± 1 |  |

Start: C/C=C/OOC(=O)C=O

| product | reaction energy (kcal/mol) | barrier (kcal/mol) | kind |
|---|---|---|---|
| CC(C=O)OC(=O)C=O | -71 ± 1 | 11 ± 2 | [3,3] sigmatropic shift |

Start: C1=CCC=C1.COC(=O)CC(=O)F

| product | reaction energy (kcal/mol) | barrier (kcal/mol) | kind |
|---|---|---|---|
| COC(=O)C[C@@]1(F)O[C@H]2C=C[C@@H]1C2 | -4 ± 1 | 27 ± 1 | [4+2] cycloaddition |
| COC(=O)[C@@H](C(=O)F)[C@@H]1C=CCC1 | -20 ± 1 | 45 ± 1 | addition |
| COC(=O)CC(F)OC1C=CC=C1 | 7 ± 1 | 55 ± 1 | addition |
| O=C(F)CC(=O)OCC1C=CCC1 | -21 ± 1 | 57 ± 1 | addition |
| COC(=O)CC(O)(F)C1=CC=CC1 | -13 ± 1 | 69 ± 1 | addition |
| COC(=O)CC(O)(F)C1=CCC=C1 | -12 ± 1 | 76 ± 1 | addition |

Start: CCO.O=C(F)CC1CCC1

| product | reaction energy (kcal/mol) | barrier (kcal/mol) | kind |
|---|---|---|---|
| CCOC(O)(F)CC1CCC1 | -7 ± 1 | 36 ± 1 | addition |
| CC1CCC1.CCOC(=O)F | -4 ± 1 | 79 ± 1 |  |

Start: C1=CCC=C1.COCCC(=O)F

| product | reaction energy (kcal/mol) | barrier (kcal/mol) | kind |
|---|---|---|---|
| COCC[C@@]1(F)O[C@H]2C=C[C@@H]1C2 | 1 ± 1 | 29 ± 1 | [4+2] cycloaddition |
| COC/C=C(/F)OC1CC=CC1 | 11 ± 1 | 49 ± 1 | addition |
| COC[C@@H](C(=O)F)[C@@H]1C=CCC1 | -19 ± 1 | 52 ± 1 | addition |
| O=C(F)CCOCC1C=CCC1 | -21 ± 1 | 57 ± 2 | addition |
| C1=CCC=C1.COC/C=C(\O)F | 21 ± 1 | 74 ± 1 | hydrogen shift, carried by another molecule |

Start: C[C@@](N)(CS)[C@H](N)O

| product | reaction energy (kcal/mol) | barrier (kcal/mol) | kind |
|---|---|---|---|
| CC(N)(C=O)CS.N | 12 ± 1 | 39 ± 1 | loss of ammonia |
| CC(N)(C=N)CS.O | 14 ± 1 | 55 ± 1 | loss of water |
| C=S.C[C@H](N)[C@H](N)O | 29 ± 1 | 80 ± 1 |  |
| CC(=N)C(N)O.CS | 17 ± 1 | 81 ± 1 | loss of methanethiol |